Calculated reactions, lowest barriers found (gas phase, no zero-point energy; relative to separate molecules; products apart, ions in contact)

reaction, reaction energy, barrier (kcal/mol)
CO[C@]1(N)NC[C@@H]1N>>COC(=N)C(N)CN  -15 ± 1  52 ± 1
C=C1CSN(CN)P1S>>C=C1CS[NH+](CN)P1[S-]  7 ± 1  24 ± 1
C=C1CSN(CN)P1S>>C=C(CS)P(=S)=NCN  -1 ± 1  38 ± 1
C=C1CSN(CN)P1S>>CC1=P(=S)N(CN)SC1  2 ± 1  43 ± 1
C=C1CSN(CN)P1S>>C=C1CSNP1S.C=N  22 ± 1  53 ± 1
N=CC(O)N=S.O=C1CCSN1>>N=CC(O)N[S-].O=C1CC[S+]=N1  -2 ± 2  10 ± 2
N=CC(O)N=S.O=C1CCSN1>>N=CC(O)NSOC1=CCSN1  -4 ± 2  22 ± 2
N=CC(O)N=S.O=C1CCSN1>>N=C[C@H](N=S)O[C@@]1(O)CCSN1  2 ± 2  34 ± 2
C[C@H]1C[C@](O)(C#CBr)N1>>CC(N)CC(=O)C#CBr  -13 ± 1  38 ± 1
C[C@H]1C[C@](O)(C#CBr)N1>>C#CBr.CC1CC(=O)N1  -1 ± 1  52 ± 1
C[C@H]1C[C@](O)(C#CBr)N1>>CC1CC(C#CBr)=N1.O  12 ± 1  56 ± 1
C[C@H]1C[C@](O)(C#CBr)N1>>CC1C=C(C#CBr)N1.O  20 ± 1  62 ± 1
C[C@H]1C[C@](O)(C#CBr)N1>>CC(C)NC(=O)C#CBr  -27 ± 1  81 ± 1